Calculated reactions, lowest barriers found (electronic energies, gas phase; relative to separate molecules; products apart, ions in contact; closed-shell steps only)

Start: C=COC(C=C)SC
  CS/C=C/CCC=O   barrier 28.7 ± 0.6 kcal/mol   energy change -17.1 ± 0.6 kcal/mol
  CS/C=C\CCC=O   barrier 37.1 ± 0.6 kcal/mol   energy change -18.0 ± 0.6 kcal/mol
  C=CO/C=C\C.C=S   barrier 42.0 ± 0.6 kcal/mol   energy change +24.4 ± 0.6 kcal/mol
  C=CO/C=C/C.C=S   barrier 42.6 ± 0.6 kcal/mol   energy change +24.9 ± 0.6 kcal/mol
  C/C=C/SC.C=C=O   barrier 46.5 ± 0.6 kcal/mol   energy change +2.1 ± 0.6 kcal/mol
  C/C=C\SC.C=C=O   barrier 53.4 ± 0.6 kcal/mol   energy change +2.9 ± 0.6 kcal/mol
  CSC1=CCCCO1   barrier 64.8 ± 0.6 kcal/mol   energy change -23.9 ± 0.6 kcal/mol
  CS[C@H]1O[C@H]2CC[C@H]21   barrier 83.5 ± 0.6 kcal/mol   energy change +5.8 ± 0.6 kcal/mol

* * *

Start: C#CN(C)B(O)CC=S
  C=C=[N+](C)B(O)/C=C\[S-]   barrier 51.0 ± 0.7 kcal/mol   energy change +17.4 ± 0.6 kcal/mol
  C#CN(C)B(O)/C=C\S   barrier 52.1 ± 0.6 kcal/mol   energy change +1.2 ± 0.6 kcal/mol
  C#CN(C)B1CC(S)O1   barrier 58.6 ± 0.6 kcal/mol   energy change +15.3 ± 0.6 kcal/mol
  C=C1C(=S)CB(O)N1C   barrier 65.9 ± 0.6 kcal/mol   energy change -42.8 ± 0.6 kcal/mol
  CC=C=NB(O)CC=S   barrier 81.6 ± 2.1 kcal/mol   energy change -13.2 ± 0.6 kcal/mol

* * *

Start: CC(C)C(C)(C)C#CP(C)C
  C=CC.CC(C)=C=CP(C)C   barrier 61.7 ± 0.8 kcal/mol   energy change +26.2 ± 0.8 kcal/mol
  CP=C=C(C)C(C)(C)C(C)C   barrier 75.5 ± 2.1 kcal/mol   energy change +4.4 ± 0.8 kcal/mol
  C#CP(C)C.C=C(C)C(C)C   barrier 99.6 ± 0.8 kcal/mol   energy change +27.9 ± 0.8 kcal/mol
  CC(C)C1(C)C/C1=C/P(C)C   barrier 99.8 ± 0.8 kcal/mol   energy change +8.5 ± 0.8 kcal/mol
  C=CC.CC(C)C#CP(C)C   barrier 101.5 ± 0.8 kcal/mol   energy change +25.1 ± 0.8 kcal/mol

* * *

Start: C=C1NCNO1.N#CC(=O)C=O
  N=C(CC1=NCNO1)C(=O)C=O   barrier 10.0 ± 0.8 kcal/mol   energy change -29.7 ± 0.8 kcal/mol

* * *

Start: C=C(C#N)CO.O=C1SC1(O)F
  OCC1=C=N[C@]2(OC1)S[C@]2(O)F   barrier 49.0 ± 0.8 kcal/mol   energy change +32.8 ± 0.9 kcal/mol
  N#C[C@H](CO)CO[C@]1(F)SC1=O   barrier 50.8 ± 0.9 kcal/mol   energy change -14.6 ± 0.8 kcal/mol

* * *

Start: CSCC[C@]1(Cl)CNS[C@@H]1C
  CSCCC1=C(C)SNC1.Cl   barrier 47.5 ± 0.8 kcal/mol   energy change +16.2 ± 0.8 kcal/mol
  CSCCC1=CNSC1C.Cl   barrier 59.8 ± 0.8 kcal/mol   energy change +18.1 ± 0.8 kcal/mol
  CSC/C=C1\CNSC1C.Cl   barrier 60.0 ± 0.8 kcal/mol   energy change +20.0 ± 0.8 kcal/mol
  CSCC[C@H]1[C@@H](Cl)NS[C@@H]1C   barrier 60.9 ± 0.8 kcal/mol   energy change +0.9 ± 0.8 kcal/mol
  C=CC(Cl)(CCSC)CNS   barrier 68.2 ± 0.9 kcal/mol   energy change +21.9 ± 0.8 kcal/mol
  CSCC[C@@]1(C)CNS[C@H]1Cl   barrier 68.7 ± 0.8 kcal/mol   energy change +3.5 ± 0.8 kcal/mol
  C=NS[C@H](C)[C@H](Cl)CCSC   barrier 105.2 ± 0.8 kcal/mol   energy change +14.2 ± 0.8 kcal/mol

* * *

Start: C=C[C@H](C#N)[C@H]1P[C@@H]1C
  C=C[C@@H]1[C]NP2[C@H]1[C@H]2C   barrier 65.3 ± 0.7 kcal/mol   energy change +25.9 ± 0.6 kcal/mol

* * *

Start: C=COC(C=C)NC(C)=O
  CC(=O)N/C=C/CCC=O   barrier 28.2 ± 0.7 kcal/mol   energy change -16.6 ± 0.7 kcal/mol
  CC(=O)N/C=C\CCC=O   barrier 31.1 ± 0.7 kcal/mol   energy change -20.3 ± 0.7 kcal/mol
  C=C/C=N/C(C)=O.CC=O   barrier 41.5 ± 0.7 kcal/mol   energy change +10.7 ± 0.7 kcal/mol
  C=CO/C=C/COC(C)=N   barrier 52.9 ± 0.7 kcal/mol   energy change +18.9 ± 0.7 kcal/mol
  CC(=O)N[C@H]1O[C@@H]2C[C@H]1C2   barrier 58.5 ± 2.1 kcal/mol   energy change -4.6 ± 0.7 kcal/mol
  C=C/C=N/C(C)=O.C=CO   barrier 59.4 ± 0.7 kcal/mol   energy change +19.9 ± 0.7 kcal/mol
  CC(=O)NC1=CCCCO1   barrier 67.9 ± 0.7 kcal/mol   energy change -20.0 ± 0.7 kcal/mol
  C=CO[C@H]1[C@@H](C)N1C(C)=O   barrier 72.2 ± 0.7 kcal/mol   energy change +15.3 ± 0.7 kcal/mol
  C=CC1NC(=C)OCCO1   barrier 73.5 ± 0.7 kcal/mol   energy change +20.3 ± 0.7 kcal/mol
  C=CO[C@H]1N=C(C)O[C@H]1C   barrier 75.2 ± 0.7 kcal/mol   energy change -2.9 ± 0.7 kcal/mol
  C=COC1CCOC(C)=N1   barrier 80.2 ± 0.7 kcal/mol   energy change +0.7 ± 0.7 kcal/mol

* * *

Start: BO[C@](C)(N)[C@@](N)(C=C)CC
  CC/C(N)=C/C[BH2-]OC(C)=[NH2+]   barrier 24.6 ± 0.8 kcal/mol   energy change 0.0 ± 0.8 kcal/mol
  BO[C@](C)(N)[C@@]1(CC)N[C@H]1C   barrier 82.8 ± 2.1 kcal/mol   energy change +9.8 ± 0.8 kcal/mol

* * *

Start: CN1CCOC(C)(C(=O)Br)C1
  CN1CCOC(C)(Br)C1.[C-]#[O+]   barrier 43.4 ± 0.9 kcal/mol   energy change +3.3 ± 0.8 kcal/mol
  CN1CC=[O+]C(C)(C=O)C1.[Br-]   barrier 58.2 ± 0.8 kcal/mol   energy change +54.7 ± 0.8 kcal/mol
  CN1CCOC(=O)C(C)(Br)C1   barrier 62.6 ± 0.8 kcal/mol   energy change -4.2 ± 0.8 kcal/mol

* * *

Start: C=CC(=C)CC#CN
  C=CC1(C)CC1=C=N   barrier 50.9 ± 0.6 kcal/mol   energy change +5.7 ± 0.6 kcal/mol
  C=CC(=C)CC=C=N   barrier 74.2 ± 0.6 kcal/mol   energy change -10.8 ± 0.6 kcal/mol

* * *

Start: C=COC/C=C/C(F)(F)F
  C=CC(CC=O)C(F)(F)F   barrier 33.3 ± 0.7 kcal/mol   energy change -17.7 ± 0.7 kcal/mol
  C/C=[O+]\[CH-]/C=C/C(F)(F)F   barrier 54.7 ± 0.7 kcal/mol   energy change +34.7 ± 0.7 kcal/mol
  C#C.OC/C=C/C(F)(F)F   barrier 84.1 ± 0.7 kcal/mol   energy change +34.2 ± 0.7 kcal/mol